Computed reactions and their energies (gas phase, electronic energies; relative to separate molecules; products apart, ions in contact; closed-shell steps only; machine-learned potential)

From CCO[C@H]1OC[C@]12COCO2

| product | reaction energy (kJ/mol) |
|---|---|
| C=O.CCO/C=C1/COCO1 | 79 ± 2 |
| C=C1COCO1.CCOC=O | -50 ± 2 |
| CCOCC1(C=O)COCO1 | -52 ± 2 |
| C=C.O[C@H]1OC[C@]12COCO2 | 64 ± 2 |

From CC(=O)C([O-])P(C)C

| product | reaction energy (kJ/mol) |
|---|---|
| [CH2-]P(C)C(O)C(C)=O | 59 ± 2 |
| C=C([O-])C(O)P(C)C | 17 ± 2 |
| C/C([O-])=C(\O)P(C)C | 17 ± 2 |

From CCC#CC(C)(F)CO

| product | reaction energy (kJ/mol) |
|---|---|
| C=O.CCC=C=C(C)F | 105 ± 3 |
| CC=C=C=C(C)CO.F | 91 ± 3 |
| CCC#C/C(C)=C/O.F | 37 ± 3 |
| CC/C=C1/OCC1(C)F | -18 ± 3 |
| CCC1=CC(C)(F)CO1 | -120 ± 3 |

From C#CC1CC=N1.CN(F)C(N)=O

| product | reaction energy (kJ/mol) |
|---|---|
| C=C(OC(=N)N(C)F)C1CC=N1 | -49 ± 4 |
| CN(F)C(=N)O/C=C/C1CC=N1 | -48 ± 4 |

From CSC(C)C(=O)P

| product | reaction energy (kJ/mol) |
|---|---|
| C/C=C(\O)P.C=S | 154 ± 2 |
| CSC(C)C(O)=P | 25 ± 2 |
| CS[C@H](C)[C@H]1OP1 | 35 ± 2 |
| CS/C(C)=C(/O)P | 43 ± 2 |
| CCSC.O=C=P | 55 ± 2 |
| CSCCC(=O)P | 13 ± 2 |

From O=C(F)OC1COC1

| product | reaction energy (kJ/mol) |
|---|---|
| C1=COC1.O=C(O)F | 81 ± 2 |
| C=COC(=O)F.C=O | 41 ± 2 |
| O=C(F)O[C-]1C[OH+]C1 | 354 ± 2 |
| O=CCOCC(=O)F | -15 ± 2 |
| O[C@]1(F)O[C@H]2CO[C@H]21 | 93 ± 2 |

From C=C([NH-])C1=CC1=[NH2+]

| product | reaction energy (kJ/mol) |
|---|---|
| C=C1NC2C(N)=C12 | 54 ± 2 |

From CCCCC/C(C)=C(\C)F

| product | reaction energy (kJ/mol) |
|---|---|
| C=C(C)C(C)F.C=CCC | 106 ± 3 |
| C=C=C(C)CCCCC.F | 117 ± 3 |
| C=C(C)C(=C)F.CCCC | 90 ± 3 |
| C=C.CCC/C(C)=C(\C)F | 107 ± 3 |
| C[C@H](F)[C@]1(C)CCC[C@H]1C | -61 ± 3 |

From C=CP(C)CC(C)BO

| product | reaction energy (kJ/mol) |
|---|---|
| C/C=P/C.C=C(C)BO | 84 ± 3 |
| C=CP(C)CCB(C)O | -53 ± 3 |
| CC1BOCCP(C)C1 | -33 ± 3 |

From C=CC(C)(C)C=C=O

| product | reaction energy (kJ/mol) |
|---|---|
| CC1(C)[C@H]2C(=O)C[C@H]21 | 8 ± 1 |
| CC1(C)[C@H]2C[C@@H]1C2=O | 77 ± 1 |
| CC1(C)C=CC(=O)C1 | -120 ± 1 |
| C#COCC=C(C)C | 159 ± 1 |
| C=C[C@]1(C)C[C@@H]1C=O | 12 ± 1 |
| C#C.CC(C)=CC=O | 144 ± 1 |

From COC(C)([O-])F

| product | reaction energy (kJ/mol) |
|---|---|
| C=C([O-])F.CO | 25 ± 2 |
| [CH2-]C(O)(F)OC | 185 ± 2 |

From C=C(CC)N(C)C(C)C

| product | reaction energy (kJ/mol) |
|---|---|
| C=CC.CC/C(C)=N\C | 63 ± 3 |
| [CH-]=C(CC)[NH+](C)C(C)C | 264 ± 3 |
| C=C(CC)NC.C=CC | 73 ± 3 |
| CC(C)N(C)C1(C)CC1 | 39 ± 3 |
| C#CN(C)C(C)C.CC | 164 ± 3 |